Isomers, calculated energies in kcal/mol (electronic energies, gas phase; best shapes found)

C=C/C([S+]=N)=C(\[O-])O < C=CC(=C=O)SNO < CC1ONSC1=C=O < O=C1CC=C1SNO < C=C/C(C=O)=[S+]/N[O-]
0.0, 40.3 ± 0.6, 42.4 ± 0.6, 42.5 ± 0.6, 63.6 ± 2.1